Computed reactions, easiest found (gas phase, no zero-point energy; reactants and products apart; machine-learned potential, ±0.8 kcal/mol)

{
  "reactant": "C=[N+]=[N-].CS(=O)(=O)C1C=CCC1",
  "reactions_kcal_mol": [
    {
      "product": "CS(=O)(=O)[C@H]1CC[C@H]2N=NC[C@H]21",
      "barrier": 13.3,
      "reaction_energy": -37.1,
      "type": "[3+2] cycloaddition"
    },
    {
      "product": "CS(=O)(=O)[C@H]1CC[C@H]2CN=N[C@H]21",
      "barrier": 15.2,
      "reaction_energy": -35.6,
      "type": "[3+2] cycloaddition"
    },
    {
      "product": "CS(=O)(=O)[C@H]1CC[C@@H]2C[C@@H]21.N#N",
      "barrier": 23.0,
      "reaction_energy": -65.3
    },
    {
      "product": "C=NN1[C@H]2[C@@H]1CC[C@@H]2S(C)(=O)=O",
      "barrier": 36.7,
      "reaction_energy": -6.3,
      "type": "[2+1] cycloaddition"
    },
    {
      "product": "C=NN[C@H]1CC=C[C@@H]1S(C)(=O)=O",
      "barrier": 56.1,
      "reaction_energy": -17.5,
      "type": "addition"
    },
    {
      "product": "C=O.CS(=O)C1C=CCC1.N#N",
      "barrier": 63.4,
      "reaction_energy": -35.4,
      "type": "loss of formaldehyde"
    },
    {
      "product": "C=NN(C)S(=O)(=O)C1C=CCC1",
      "barrier": 70.4,
      "reaction_energy": -14.2
    },
    {
      "product": "C=NN1C=CC(S(C)(=O)=O)CC1",
      "barrier": 74.0,
      "reaction_energy": -18.8
    },
    {
      "product": "C=NN1CCC=CC1S(C)(=O)=O",
      "barrier": 83.0,
      "reaction_energy": -12.1
    }
  ]
}